[4+2] cycloaddition: 6 computed examples (gas phase, electronic energies; relative to separate molecules; closed-shell steps only; from a machine-learned potential)

barrier, reaction energy in eV
C/C=C(\O)N=S.C/C=C\C=C=O>>C/C=C\[C@@H]1C(=O)SN=C(O)[C@H]1C  0.55 ± 0.09  -2.75 ± 0.09
O=C(F)C(O)Cl.O=C=C1N=N1>>O=C1O[C@@](F)([C@H](O)Cl)N2N=C12  0.97 ± 0.03  -0.58 ± 0.04
C=C=C=C(F)Cl.F/C(Cl)=N/CBr>>F[C@@]1(Cl)C#CC[C@@](F)(Cl)N1CBr  1.29 ± 0.04  -0.32 ± 0.04
C=C1C/C1=C/C.O=C=CP(O)S>>C[C@@H]1C2=C(CC(=O)[C@@H]1P(O)S)C2  1.37 ± 0.04  -1.30 ± 0.04
BrC1C=CC1.O=CC1=NNCC1>>Br[C@@H]1C[C@@H]2[C@H]1OC=C1CCNN12  1.53 ± 0.04  -0.56 ± 0.04
C=C/C=C/S.CC1(N2OC(=O)O2)NO1>>C[C@@]1(N2OC3(OCC=C[C@H]3S)O2)NO1  2.58 ± 0.04  -0.19 ± 0.04